Lowest calculated barriers found (gas phase, no zero-point energy; products apart; from a machine-learned potential, ±0.6 kcal/mol)

reaction, barrier, reaction energy (kcal/mol)
OP(Br)N1CCOC1 -> Br.O=PN1CCOC1 | 24.3 | 21.7
OP(Br)N1CCOC1 -> [O-]P(Br)[NH+]1CCOC1 | 29.9 | 4.6
OP(Br)N1CCOC1 -> C=CN(CO)P(O)Br | 83.3 | 2.4